[4+2] cycloaddition, calculated barrier (gas phase, electronic energies; relative to separate molecules; closed-shell steps only)

(barrier; kJ/mol)
CC(=O)CF.c1ccncc1 → CC1(CF)OC2C=CN1C=C2: 219 ± 3
O=CCc1ccco1.c1cc[nH]c1 → O=CC[C@]12C=C[C@H](O1)[C@H]1C=CN[C@H]12: 141 ± 4
C=COC.CC(=O)c1ccc(C)cc1 → CO[C@H]1C[C@@]2(C(C)=O)C=C[C@]1(C)C=C2: 170 ± 2
CC(=O)S(C)(=O)=O.c1c[nH]cn1 → CC(=O)S1(C)(=O)OC2N=CC1N2: 305 ± 4
O=CCc1ccco1.Oc1ccccc1 → O[C@@]12C=C[C@@H](C=C1)[C@H](Cc1ccco1)O2: 145 ± 3
C=CC(C)=O.Oc1ccccc1 → CC(=O)[C@H]1C[C@@]2(O)C=C[C@@H]1C=C2: 133 ± 2
C=CC(N)=C=O.CC(=O)/N=C/N → C=C[C@]1(N)C(=O)OC(C)=N[C@H]1N: 18 ± 4
C=CC=C.COC(C)=O → COC1(C)CC=CCO1: 174 ± 2
C=CC(C)=O.c1ccoc1 → CC1=CC[C@H]2C=CO[C@H]2O1: 130 ± 2
CC(=O)C=O.Oc1ccccc1 → C[C@]1(C=O)O[C@@H]2C=C[C@H]1C(O)=C2: 159 ± 2
C=N/C(Cl)=C\F.OC1=C(S)C1 → O[C@]12C[C@@]1(S)CN=C(Cl)[C@H]2F: 49 ± 3
O=CCCF.c1cc[nH]c1 → FCC[C@H]1O[C@H]2C=C[C@@H]1N2: 113 ± 3
CC(=O)C(F)(F)F.Oc1ccccc1 → C[C@]1(C(F)(F)F)O[C@H]2C=C[C@@H]1C(O)=C2: 161 ± 4
COCC(C)=O.c1c[nH]cn1 → COC[C@]1(C)O[C@H]2C=N[C@@H]1N2: 123 ± 3
CC(=O)C(C)C.c1ccncc1 → CC(C)[C@]1(C)O[C@H]2C=C[C@@H]1C=N2: 170 ± 4
C#CCC=O.Nc1ccccc1 → N[C@@]12C=C[C@@H](C=C1)C=C2CC=O: 158 ± 4
CC(=O)C=O.Oc1ccccc1 → CC(=O)[C@H]1O[C@H]2C=C[C@@H]1C=C2O: 151 ± 2
C1=CCC=C1.O=CC[SiH3] → [SiH3]C[C@H]1O[C@H]2C=C[C@@H]1C2: 99 ± 3
C#CCC=O.c1c[nH]cn1 → C#CC[C@H]1O[C@@H]2C=N[C@H]1N2: 108 ± 3
C=CC(C)=O.Oc1ccccc1 → C=C[C@]1(C)O[C@@H]2C=C[C@@]1(O)C=C2: 200 ± 2
C=CC(=C)C.CC=O → CC1=CCC(C)OC1: 121 ± 1
O=CCC1CO1.c1cc[nH]c1 → C1=C[C@@H]2N[C@H]1O[C@@H]2C[C@@H]1CO1: 115 ± 3
C=CC=C.N#Cc1ccc(CC=O)cc1 → N#C[C@]12C=CC(CC=O)=C[C@H]1CC=CC2: 150 ± 5
C=C/C=C/OC.O=CCc1ccco1 → C=C[C@H]1[C@H](OC)[C@@]2(CC=O)C=C[C@@H]1O2: 129 ± 2
CC(=O)c1ccco1.c1ccncc1 → CC(=O)[C@]12C=C[C@H](O1)[C@@H]1C=NC=C[C@@H]12: 161 ± 4